Computed reactant, transition state and product (gas phase, no zero-point energy; ±3 kJ/mol)

COCN(C)OC(=C=O)CS → C=S.COCN(C)OC#CO

22
reactant, positions in Å
C 3.11 -0.74 -0.73
O 1.75 -0.91 -1.08
C 0.91 -0.53 -0.03
N -0.46 -0.77 -0.47
C -0.76 -2.18 -0.55
O -1.25 -0.25 0.62
C -1.69 1.01 0.26
C -1.73 1.38 -1.01
O -1.78 1.80 -2.10
C -2.04 1.92 1.37
S -0.59 2.52 2.31
H 3.37 -1.38 0.12
H 3.32 0.30 -0.46
H 3.70 -1.02 -1.59
H 1.14 -1.11 0.88
H 1.00 0.54 0.20
H -1.80 -2.31 -0.84
H -0.59 -2.69 0.41
H -0.11 -2.61 -1.30
H -2.65 1.39 2.11
H -2.62 2.77 1.01
H -0.12 3.32 1.35

22
transition state, 264 kJ/mol above the reactant
C 2.92 -1.05 0.18
O 1.73 -1.27 -0.55
C 0.63 -0.72 0.09
N -0.51 -0.92 -0.80
C -0.89 -2.33 -0.86
O -1.65 -0.29 -0.08
C -1.68 1.00 -0.32
C -1.67 1.98 -1.09
O -1.44 3.20 -1.34
C -1.23 2.15 1.43
S -0.10 3.35 1.20
H 2.87 -1.51 1.17
H 3.10 0.03 0.31
H 3.73 -1.49 -0.38
H 0.46 -1.20 1.07
H 0.75 0.36 0.24
H -1.76 -2.43 -1.49
H -1.09 -2.73 0.14
H -0.05 -2.86 -1.30
H -0.91 1.19 1.82
H -2.26 2.41 1.61
H -0.85 3.57 -0.57

22
product, 230 kJ/mol relative to the reactant
C 2.76 -1.73 -0.01
O 1.60 -1.68 -0.82
C 0.55 -1.06 -0.15
N -0.57 -1.01 -1.08
C -1.14 -2.33 -1.30
O -1.61 -0.30 -0.32
C -1.55 0.99 -0.58
C -1.50 2.18 -0.75
O -1.52 3.47 -1.02
C -0.65 3.12 2.43
S 0.04 4.36 1.68
H 2.57 -2.31 0.90
H 3.09 -0.73 0.27
H 3.53 -2.22 -0.59
H 0.28 -1.62 0.76
H 0.80 -0.03 0.12
H -1.98 -2.24 -1.98
H -1.46 -2.79 -0.37
H -0.36 -2.93 -1.76
H -0.46 2.93 3.48
H -1.32 2.44 1.92
H -1.00 3.92 -0.34

Bond lengths, start to saddle to product (Å; atoms in order): C7-C10 1.48, 2.14, 3.80; S11-H22 1.34, 1.93, 2.31; O9-H22 4.11, 1.04, 0.97